Computed reactant, transition state and product (gas phase, electronic energies; ±0.3 kcal/mol)

C[C+](C)C(C)CO → CC1C[OH+]C1(C)C (ring closure (ring of 4))

Reactant (Å):
C 2.0 -0.2 -0.3
C -0.5 -0.6 -0.2
C -0.7 -0.5 -1.6
C -1.7 -1.1 0.6
C 0.7 -0.2 0.5
C 0.4 1.2 1.0
O -0.0 2.0 -0.1
H 2.2 -1.2 -0.7
H 1.9 0.5 -1.1
H 2.8 0.0 0.3
H -1.6 -1.0 -2.0
H 0.2 -0.8 -2.1
H -0.7 0.6 -1.7
H -2.6 -0.7 0.2
H -1.7 -2.2 0.5
H -1.6 -0.9 1.7
H 0.8 -0.8 1.4
H 1.3 1.6 1.5
H -0.4 1.2 1.8
H 0.1 2.9 0.1

Transition state (Å), 2.0 kcal/mol above it:
C 2.0 -0.1 -0.3
C -0.5 -0.5 -0.2
C -0.5 -0.5 -1.7
C -1.7 -0.9 0.5
C 0.8 -0.2 0.6
C 0.4 1.2 1.2
O -0.5 1.7 0.1
H 2.2 -1.0 -0.8
H 2.0 0.7 -1.0
H 2.9 0.1 0.4
H -1.5 -0.5 -2.1
H -0.0 -1.5 -1.9
H 0.2 0.2 -2.1
H -2.6 -0.6 0.0
H -1.6 -2.0 0.4
H -1.6 -0.7 1.6
H 0.9 -0.9 1.3
H 1.2 1.8 1.3
H -0.2 1.1 2.1
H -1.1 2.4 0.4

Product (Å), at -4.0 kcal/mol:
C 2.1 -0.2 -0.2
C -0.5 -0.2 -0.2
C -0.5 -0.3 -1.7
C -1.7 -0.9 0.5
C 0.8 -0.2 0.6
C 0.4 1.2 1.2
O -0.6 1.4 0.1
H 2.2 -1.1 -0.7
H 2.2 0.6 -0.9
H 2.9 -0.1 0.5
H -1.4 -0.1 -2.1
H -0.2 -1.4 -1.9
H 0.3 0.3 -2.1
H -2.6 -0.6 0.0
H -1.5 -2.0 0.3
H -1.7 -0.7 1.5
H 0.8 -1.0 1.4
H 1.2 2.0 1.1
H -0.0 1.2 2.2
H -1.5 1.6 0.5

Changing bonds at start, saddle and product (Å; atoms numbered as listed): C2–O7 2.69, 2.14, 1.60